Computed reactant, transition state and product (gas phase, no zero-point energy; ±0.7 kcal/mol)

CC[C@@H](C)SC[C@H](C)N → CC[C@@H](C)S[CH-][C@H](C)[NH3+] ([1,3] hydrogen shift)

Start (Å)
C -3.2 -1.0 1.7
C -1.7 -0.9 1.9
C -1.1 0.0 0.8
C -1.6 1.5 0.8
S 0.7 -0.1 1.0
C 1.3 0.7 -0.5
C 2.3 -0.1 -1.2
C 2.9 0.7 -2.4
N 1.7 -1.3 -1.7
H -3.5 -1.4 0.7
H -3.6 -1.7 2.5
H -3.7 -0.1 1.8
H -1.5 -0.4 2.8
H -1.2 -1.8 1.8
H -1.3 -0.4 -0.2
H -1.1 2.1 0.1
H -2.7 1.5 0.6
H -1.4 1.9 1.8
H 0.4 0.9 -1.2
H 1.7 1.7 -0.3
H 3.1 -0.3 -0.6
H 3.6 0.1 -3.0
H 3.4 1.6 -2.1
H 2.1 0.9 -3.1
H 1.3 -1.8 -0.9
H 2.3 -1.9 -2.2

Saddle point (Å), 63.6 kcal/mol above the start
C -3.2 -1.0 1.9
C -1.7 -0.8 1.9
C -1.1 -0.0 0.8
C -1.7 1.4 0.7
S 0.7 0.0 1.0
C 1.3 0.8 -0.5
C 2.4 -0.0 -1.1
C 3.1 0.7 -2.2
N 1.5 -1.1 -1.8
H -3.5 -1.4 0.9
H -3.6 -1.6 2.7
H -3.7 0.0 2.0
H -1.4 -0.3 2.9
H -1.2 -1.8 1.9
H -1.3 -0.5 -0.2
H -1.1 2.0 -0.1
H -2.7 1.4 0.5
H -1.5 1.9 1.6
H 0.7 -0.2 -1.7
H 1.6 1.8 -0.3
H 3.1 -0.5 -0.5
H 3.8 0.1 -2.8
H 3.7 1.5 -1.8
H 2.3 1.2 -2.9
H 1.2 -1.8 -1.1
H 1.8 -1.5 -2.6

Product (Å), +57.3 kcal/mol from the start
C -3.1 -1.1 1.8
C -1.6 -0.9 1.9
C -1.1 -0.0 0.8
C -1.6 1.4 0.8
S 0.8 0.0 1.0
C 1.4 0.9 -0.4
C 2.3 0.1 -1.2
C 2.9 0.8 -2.3
N 1.4 -1.0 -1.7
H -3.4 -1.5 0.9
H -3.5 -1.7 2.6
H -3.7 -0.1 1.9
H -1.4 -0.4 2.9
H -1.1 -1.8 1.9
H -1.3 -0.5 -0.2
H -1.1 2.0 0.0
H -2.7 1.4 0.5
H -1.5 1.9 1.8
H 0.6 -0.5 -2.3
H 1.8 1.9 -0.1
H 3.0 -0.5 -0.7
H 3.5 0.2 -3.0
H 3.6 1.6 -1.9
H 2.1 1.4 -2.9
H 0.9 -1.4 -0.9
H 1.8 -1.7 -2.3

Changing bonds at start, saddle and product (Å; atoms numbered as listed): C6–H19 1.09, 1.67, 2.50; N9–H19 2.59, 1.18, 1.02


C=C(C#CO)[C@@H](C)[C@H](N)O[SiH3] → C=C(C#CO)C(C)C=N.O[SiH3]

Start (Å)
C 2.3 0.1 0.1
C 1.3 -0.7 0.2
C 1.4 -2.0 -0.4
C 1.4 -3.1 -0.8
O 1.5 -4.3 -1.4
C 0.0 -0.4 0.9
C 0.2 0.5 2.2
C -1.0 0.2 -0.0
N -1.3 -0.6 -1.1
O -0.5 1.5 -0.5
Si -1.4 2.8 -0.8
H 3.2 -0.1 -0.4
H 2.3 1.1 0.6
H 0.7 -4.8 -1.2
H -0.4 -1.3 1.2
H 0.6 1.5 1.9
H 0.9 0.0 2.9
H -0.8 0.6 2.7
H -1.9 0.4 0.5
H -2.0 -0.2 -1.8
H -0.5 -0.8 -1.7
H -2.2 3.1 0.4
H -2.4 2.5 -1.9
H -0.6 3.9 -1.1

Saddle point (Å), 41.5 kcal/mol above the start
C 2.5 -0.1 0.3
C 1.5 -1.0 0.3
C 1.5 -2.2 -0.3
C 1.5 -3.3 -0.8
O 1.6 -4.5 -1.5
C 0.2 -0.6 1.0
C 0.2 0.7 1.9
C -0.9 -0.4 -0.0
N -0.8 -0.6 -1.3
O -1.6 1.7 -0.9
Si -2.1 3.2 -0.7
H 3.5 -0.4 -0.1
H 2.5 0.8 0.8
H 0.9 -5.0 -1.2
H -0.2 -1.4 1.6
H 0.4 1.6 1.3
H 1.0 0.5 2.6
H -0.8 0.8 2.4
H -1.9 -0.0 0.3
H -1.5 -0.1 -1.8
H 0.1 -0.9 -1.7
H -2.6 3.5 0.7
H -3.1 3.7 -1.6
H -0.9 4.2 -0.9

Product (Å), +4.3 kcal/mol from the start
C 2.9 -0.2 0.8
C 1.8 -0.9 0.7
C 1.7 -2.1 0.0
C 1.5 -3.2 -0.6
O 1.4 -4.3 -1.2
C 0.5 -0.4 1.3
C 0.7 0.8 2.2
C -0.6 -0.1 0.3
N -0.4 0.0 -1.0
O -2.7 0.9 -2.2
Si -3.1 2.4 -1.8
H 3.8 -0.6 0.3
H 3.0 0.7 1.3
H 0.5 -4.5 -1.5
H 0.1 -1.2 1.9
H 1.0 1.7 1.7
H 1.4 0.6 3.0
H -0.3 1.1 2.7
H -1.5 0.1 0.7
H -1.9 0.5 -1.9
H 0.5 -0.2 -1.2
H -3.2 2.6 -0.3
H -4.4 2.8 -2.4
H -2.0 3.4 -2.2

Changing bonds at start, saddle and product (Å; atoms numbered as listed): C8–O10 1.43, 2.34, 3.50; N9–H20 1.01, 1.02, 1.84; O10–H20 2.62, 2.05, 0.98